Calculated reactions, lowest barriers found (gas phase, electronic energies; products in contact)

Reactions of C#CC(Br)C[O-]

| product | reaction energy (kcal/mol) | barrier (kcal/mol) |
|---|---|---|
| C#CC1CO1.[Br-] | -21.8 ± 0.5 | 1.0 ± 0.4 |
| BrC1[C-]=COC1 | -5.2 ± 0.4 | 15.2 ± 0.4 |
| C=O.[CH-]=C=CBr | 14.9 ± 0.5 | 15.8 ± 0.4 |
| [CH-]=C1OCC1Br | 17.0 ± 0.4 | 19.0 ± 0.4 |
| [C-]#CC(Br)CO | -4.0 ± 0.4 | 26.6 ± 0.4 |
| [CH-]=C=C(Br)CO | 1.4 ± 0.4 | 27.8 ± 0.4 |

Reactions of CC(=O)NC(Br)C[O-]

| product | reaction energy (kcal/mol) | barrier (kcal/mol) |
|---|---|---|
| CC(=O)OCC=N.[Br-] | -29.6 ± 0.7 | 18.9 ± 0.6 |
| CC(=O)NCC=O.[Br-] | -47.2 ± 0.7 | 22.6 ± 0.6 |
| CC(=O)N[C-](Br)CO | 21.6 ± 0.6 | 41.8 ± 0.6 |

Reactions of COc1ccc(C(Br)C[O-])cc1

| product | reaction energy (kcal/mol) | barrier (kcal/mol) |
|---|---|---|
| COc1ccc(C2CO2)cc1.[Br-] | -24.1 ± 0.9 | 1.3 ± 0.8 |
| COc1c[c-]c(C(Br)CO)cc1 | 14.1 ± 0.8 | 15.1 ± 0.8 |
| COC1=CC2OCC=C2C=C1.[Br-] | -12.2 ± 0.8 | 19.0 ± 0.8 |
| COc1ccc([C-](Br)CO)cc1 | 8.3 ± 0.8 | 31.2 ± 0.8 |
| COC12C=CC(=CCO1)C=C2.[Br-] | 40.2 ± 0.8 | 56.7 ± 0.8 |